Calculated relative energies of isomers, kJ/mol (electronic energies, gas phase; best shapes found)

isomer,energy
C=C1BCCC1,0
C=C1BC(C)C1,106 ± 2
BC(=C)CC=C,106 ± 2
B[C@@]12CC[C@H]1C2,129 ± 2
BC1(C)CC1=C,159 ± 2

---

isomer,energy
C[C@@H]1C=CC[C@@H]1O,0
C/C=C/CCC=O,27 ± 1
C[C@H]1[C@@H]2CC[C@H]1O2,77 ± 1

---

isomer,energy
C=CC(=C)C(C)C(C)=O,0
C=C=C(CC)CC(C)=O,54 ± 2
C=CC(C)(O)CC#CC,103 ± 2
C=C=C1C[C@@](C)(O)[C@@H]1C,119 ± 2

---

isomer,energy
CN/C(O)=C\C=O,0
C/N=C(O)/C=C\O,12 ± 2
C/N=C(O)\C=C\O,43 ± 2
C/N=C(O)/C=C/O,49 ± 2
CNC(O)C=C=O,88 ± 2
CN1C(O)=CC1O,142 ± 2

---

isomer,energy
C=NC/C=C(\O)C(C)=S,0
CC(=S)C(=O)C1CN1C,54 ± 3
CC(=S)/C(O)=C1/CN1C,96 ± 3
C=C1S[C@@]1(O)[C@H]1CN1C,116 ± 3

---

isomer,energy
CC(N)(O)CC(=C=C=N)CN,0
CC(=C=C=NN)CC(C)(N)O,71 ± 3
C=C(C#CNN)CC(C)(N)O,90 ± 3

---

isomer,energy
OC1N[SiH2]C(=S)N1,0
NC(=O)NC([SiH3])=S,23 ± 2
N=C(O)NC([SiH3])=S,90 ± 2
N=C(O)/N=C(\[SiH3])S,137 ± 2

---

isomer,energy
CNSC(=C=C(C)Cl)C(C)=N,0
CNSC#CC(C)(Cl)C(C)=N,14 ± 3
C/N=[S+]\[C-]=C/C(C)(Cl)C(C)=N,93 ± 3
C/N=[S+]/[C-]=C/C(C)(Cl)C(C)=N,103 ± 3

---

isomer,energy
C[C@@H]1CN[C@@H](OCN)C1,0
CCCC1NCNCO1,29 ± 3
C=NC(CCC)OCN,61 ± 3

---

isomer,energy
CC1=NCNC1(C)C,0
C=C1NCNC1(C)C,37 ± 2
C=NC(C)(C)C(C)=N,72 ± 2
C/C=N/CN=C(C)C,74 ± 2